Calculated reactions, lowest barriers found (electronic energies, gas phase; reactants and products apart; from a machine-learned potential)

# CC(C=S)/N=C(\F)CS

| product | barrier (kJ/mol) | reaction energy (kJ/mol) | kind |
|---|---|---|---|
| CC1=NC(F)(CS)SC1 | 164 ± 3 | -93 ± 3 |  |
| CC1=CSC(F)(CS)N1 | 211 ± 3 | -81 ± 3 |  |

# CC1N=CSN1.CSN(C)N

| product | barrier (kJ/mol) | reaction energy (kJ/mol) | kind |
|---|---|---|---|
| CSN(C)N[C@@H]1N[C@@H](C)NS1 | 179 ± 3 | -51 ± 3 | addition |

# CSC1CC1(O)O

| product | barrier (kJ/mol) | reaction energy (kJ/mol) | kind |
|---|---|---|---|
| C=CC(=O)O.CS | 165 ± 2 | -58 ± 2 | loss of methanethiol |
| CSCCC(=O)O | 194 ± 2 | -154 ± 2 |  |
| CSC1CC1=O.O | 212 ± 2 | 84 ± 2 | loss of water |
| CSC(C)C(=O)O | 219 ± 2 | -156 ± 2 |  |
| CSC1=C(O)C1.O | 343 ± 2 | 166 ± 2 | loss of water |
| CSC1C=C1O.O | 351 ± 2 | 170 ± 2 | loss of water |

# C=COC1(C(=S)Cl)CC1

| product | barrier (kJ/mol) | reaction energy (kJ/mol) | kind |
|---|---|---|---|
| O=CCSC(Cl)=C1CC1 | 127 ± 3 | 0 ± 3 | [3,3] sigmatropic shift |
| CC=O.S=C(Cl)C1=CC1 | 247 ± 3 | 126 ± 3 | loss of acetaldehyde |
| C=C=O.SC(Cl)=C1CC1 | 249 ± 3 | 89 ± 3 | loss of ketene |
| C=C(CCC=O)C(=S)Cl | 260 ± 3 | -106 ± 3 |  |

# NC(=O)C1=COC1N

| product | barrier (kJ/mol) | reaction energy (kJ/mol) | kind |
|---|---|---|---|
| N/C=C(/C=O)C(N)=O | 21 ± 2 | -162 ± 2 | ring opening |
| N=C(O)C1=COC1N | 205 ± 2 | 48 ± 2 | [1,3] hydrogen shift |

# CP(O)C#CF.N#CC(=O)CO

| product | barrier (kJ/mol) | reaction energy (kJ/mol) | kind |
|---|---|---|---|
| CP(O)C1=C(F)[OH+]CC1([O-])C#N | 102 ± 4 | 52 ± 4 | [3+2] cycloaddition |
| CP(O)#CC(F)=[N+]=C=C([O-])CO | 137 ± 4 | 84 ± 4 | addition |
| CP(C#CF)OC(O)(C#N)CO | 147 ± 4 | -52 ± 4 | addition |
| CP(O)/C=C(\F)OCC(=O)C#N | 175 ± 4 | -185 ± 4 | addition |
| CP(O)C1=C(F)OC(CO)=C=N1 | 200 ± 4 | 12 ± 4 | [4+2] cycloaddition |

# C=N[C@@]12C=CS[C@]1(Br)C2

| product | barrier (kJ/mol) | reaction energy (kJ/mol) | kind |
|---|---|---|---|
| C=NC1=C[CH-][S+]=C(Br)C1 | 45 ± 3 | 42 ± 3 | ring opening |

# CC1=NC/1=N/CF.F/C(Cl)=C(\S)Cl

| product | barrier (kJ/mol) | reaction energy (kJ/mol) | kind |
|---|---|---|---|
| C[C@@]1([C@@](F)(Cl)C(=S)Cl)N/C1=N/CF | 55 ± 4 | -132 ± 4 | addition |
| C[C@@H]1/C(=N\CF)N1[C@](F)(Cl)C(=S)Cl | 102 ± 4 | -120 ± 4 | addition |

# C/C(F)=C(\C)CCN(C)CO

| product | barrier (kJ/mol) | reaction energy (kJ/mol) | kind |
|---|---|---|---|
| C=O.CNCC/C(C)=C(/C)F | 161 ± 3 | 80 ± 3 | loss of formaldehyde |
| C=C=C(C)CCN(C)CO.F | 297 ± 3 | 113 ± 3 | loss of hydrogen fluoride |

# C=C1[BH-](OC2=[NH+]CCS2)C1O

| product | barrier (kJ/mol) | reaction energy (kJ/mol) | kind |
|---|---|---|---|
| C=C1[C@@H](O)BO[C@@]12NCCS2 | 91 ± 3 | -176 ± 3 | [1,3] shift of a group |
| C=C1B(O[C@@H]2NCCS2)[C@H]1O | 160 ± 3 | 11 ± 3 | [1,3] hydrogen shift |

# CCN1/C(=C(\N)CCl)C1(C)S

| product | barrier (kJ/mol) | reaction energy (kJ/mol) | kind |
|---|---|---|---|
| CCN/C(C(C)=S)=C(\N)CCl | 126 ± 3 | -126 ± 3 |  |

# C[BH2-][OH+]C[N+](=O)[O-]

| product | barrier (kJ/mol) | reaction energy (kJ/mol) | kind |
|---|---|---|---|
| C=[O+][BH2-]C.O=NO | 72 ± 2 | 54 ± 2 |  |
| BOC[N+](=O)[O-].C | 111 ± 2 | -95 ± 2 | loss of methane |
| ON1C[OH+][BH2-]CO1 | 254 ± 9 | 17 ± 2 |  |
| C[BH2-][OH+]CON=O | 267 ± 2 | -10 ± 2 | [1,2] shift of a group |
| C[BH2-][OH+]/C=[N+](\[O-])O | 285 ± 2 | 60 ± 2 | [1,3] hydrogen shift |
| BO.CC[N+](=O)[O-] | 368 ± 3 | -139 ± 2 |  |